Lowest calculated barriers found (gas phase, electronic energies; products apart; ±0.4 kcal/mol)

From COCCC(=C=O)COC

| product | barrier (kcal/mol) | reaction energy (kcal/mol) |
|---|---|---|
| C=C(C=O)CCOC.C=O | 51.7 | 5.4 |
| COCC1CCOCC1=O | 62.4 | -24.4 |
| COCC[C@H]1C(=O)[C@H]1OC | 77.1 | 21.9 |